Calculated reactions, lowest barriers found (gas phase, no zero-point energy; relative to separate molecules; products apart, ions in contact; closed-shell steps only)

Reactions of CC[C@H](Cl)[C@@](C)(Cl)CBr

| product | reaction energy (kJ/mol) | barrier (kJ/mol) |
|---|---|---|
| CCC(Cl)/C(C)=C\Br.Cl | 80 ± 3 | 242 ± 3 |
| C=C(CBr)C(Cl)CC.Cl | 81 ± 3 | 244 ± 3 |
| CC/C(Cl)=C(/C)CBr.Cl | 73 ± 3 | 248 ± 3 |
| C/C=C\C(C)(Cl)CBr.Cl | 88 ± 3 | 267 ± 3 |
| CCC(C)C(Cl)(Cl)CBr | 31 ± 3 | 349 ± 3 |

Reactions of COCO/C(C)=[O+]\Cc1ccc(Cl)cc1

| product | reaction energy (kJ/mol) | barrier (kJ/mol) |
|---|---|---|
| C/C=[O+]/Cc1ccc(Cl)cc1.C=O.C=O | 147 ± 4 | 216 ± 4 |

Reactions of CCCC1=CN=C=NC1

| product | reaction energy (kJ/mol) | barrier (kJ/mol) |
|---|---|---|
| C=C(/C=N\C#N)CCC | -129 ± 3 | 66 ± 3 |
| C#CCCC.C=NC#N | 55 ± 3 | 174 ± 3 |
| CCCc1cncnc1 | -261 ± 3 | 248 ± 3 |
| C=C.C=C1CN=C=NC1 | 132 ± 3 | 254 ± 3 |
| [C-]#[N+]CC(C#N)CCC | -139 ± 3 | 288 ± 3 |
| CCC[C@H]1C=NC2=N[C@@H]21 | 79 ± 3 | 289 ± 3 |

Reactions of CC1=CCSC(C)N1

| product | reaction energy (kJ/mol) | barrier (kJ/mol) |
|---|---|---|
| C=C/C(C)=[NH+]\C(C)[S-] | 147 ± 2 | 196 ± 3 |
| C/C=N/C(C)=C\CS | 59 ± 2 | 217 ± 2 |
| C/C=N\C(C)=C/CS | 69 ± 2 | 217 ± 2 |
| C=CSC/C=C(/C)N | 67 ± 2 | 323 ± 2 |
| C=C1[CH-]CSC(C)[NH2+]1 | 256 ± 2 | 334 ± 2 |

Reactions of C#CN1C(C)C1(Cl)Cl

| product | reaction energy (kJ/mol) | barrier (kJ/mol) |
|---|---|---|
| C=C=NC(Cl)(Cl)C=C | -107 ± 2 | 112 ± 2 |
| C#C/N=C(/Cl)C(C)Cl | -98 ± 2 | 169 ± 9 |
| C#CNC(Cl)(Cl)C=C | -45 ± 2 | 225 ± 3 |

Reactions of CBO/C=C(/C)CC(=N)F

| product | reaction energy (kJ/mol) | barrier (kJ/mol) |
|---|---|---|
| CBO/C=C(/C)CC#N.F | 17 ± 3 | 210 ± 3 |

Reactions of N[C@]1(O)[SiH2]C[C@H]2CSC1=N2

| product | reaction energy (kJ/mol) | barrier (kJ/mol) |
|---|---|---|
| N=C(O)[C@@]12N[C@@H](C[SiH2]1)CS2 | -119 ± 3 | 141 ± 3 |
| N.O=C1[SiH2]CC2CSC1=N2 | 63 ± 3 | 163 ± 3 |
| NC(=O)[SiH2]CC1CSC=N1 | -136 ± 3 | 172 ± 3 |
| N=C1[SiH2]CC2CSC1=N2.O | 75 ± 3 | 250 ± 3 |
| CC1=NC(=S)C(N)(O)[SiH2]C1 | -59 ± 3 | 287 ± 3 |

Reactions of C=C1COC1N.NC1CCC=N1

| product | reaction energy (kJ/mol) | barrier (kJ/mol) |
|---|---|---|
| N[C@H]1OC[C@H]1CN1C=CC[C@@H]1N | -57 ± 4 | 191 ± 4 |
| C=C1CO[C@H]1N/C=N\[C@H](N)CC | -13 ± 4 | 377 ± 4 |